Isomers, calculated energies in kJ/mol (gas phase, no zero-point energy; best shapes found; machine-learned potential)

CN(C)/C(S)=C/CS  0
CN(C)[C@@H](S)[C@@H]1CS1  3 ± 2
CN(C)C(S)/C=C/S  19 ± 2
CN(C)SC/C=C/S  37 ± 2
C[NH+](C)[C@@H]([S-])[C@@H]1CS1  48 ± 2
CN(C)C(S)C1[CH-][SH+]1  242 ± 2

---

CC1=CC(=O)C1Cl  0
C/C(C=C=O)=C\Cl  8 ± 2
C=C1C=C(O)C1Cl  62 ± 2
CC1=CC(O)=C1Cl  203 ± 2

---

CO[C@@]1(N)NO[C@@]2(O)CN21  0
CO/C(N)=N\O/C(C)=N/O  63 ± 3
C=C1ONC(N)(OC)N1O  103 ± 3

---

O=C1C(Cl)CCC1(Br)Br  0
O=C(Br)[C@@]1(Br)CC[C@H]1Cl  48 ± 3
O=C(Br)C1(C(Cl)Br)CC1  53 ± 3
O/C(Br)=C(/Br)C/C=C/Cl  114 ± 3

---

CC(CBr)COC=O  0
CC1(CBr)COCO1  63 ± 2
BrCC1COCOC1  70 ± 2
BrC1CCOCOC1  71 ± 2
BrCCC1COCO1  80 ± 2
COCC(C=O)CBr  105 ± 2
C=C(CBr)COCO  111 ± 2
C=CCOCOCBr  156 ± 2

---

C[C@@H]1CN([C@H](C)[SiH3])SN1  0
C/C=N/SN(C)C(C)[SiH3]  27 ± 3
C[C@H](CN[C@H](C)[SiH3])N=S  83 ± 9